Computed reactions, easiest found (gas phase, no zero-point energy; products apart; machine-learned potential, ±0.03 eV)

CC#CC12CN1COCS2
* [CH2-][N+]1=C(C#CC)SCOC1, ΔE = 0.56 eV, Ea = 1.79 eV
* C=NCC(=S)C#CC.C=O, ΔE = 0.52 eV, Ea = 1.82 eV
* CC#C[C-]1CN=COC[SH+]1, ΔE = 1.50 eV, Ea = 1.96 eV
* CC=C=C1CN=COCS1, ΔE = -0.92 eV, Ea = 2.30 eV
* CC=C=C1CN1COC=S, ΔE = 0.58 eV, Ea = 2.44 eV